Calculated reactions (gas phase, electronic energies; reactants and products apart; ±0.7 kcal/mol)

C=C[C:1](C[Si](C)(C)C)([OH:2])[NH2:3]>>C=C[C:1](C[Si](C)(C)C)=[NH:3].[OH2:2]
broken C1-O2, N3-H4; formed O2-H4
barrier 53 kcal/mol, ΔE +6 kcal/mol

C=C[C:1](O)([NH2:2])[CH2:3][Si](C)(C)C>>C=C/[C:1](O)=[CH:3]\[Si](C)(C)C.[NH3:2]
broken C1-N2, C3-H4; formed N2-H4
barrier 63 kcal/mol, ΔE +12 kcal/mol

C=C[C:1](N)([OH:2])[CH2:3][Si](C)(C)C>>C=C[C:1](N)=[O:2].C[Si](C)(C)[CH3:3]
broken C1-C3, O2-H4; formed C3-H4
barrier 67 kcal/mol, ΔE -6 kcal/mol


C=[C:2]=[C:3]1CCO1.F/C=C1/O[PH:1]1>>C=[CH:2][C:3]1([P:1]2O/C2=C/F)CCO1
broken P1-H4; formed P1-C3, H4-C2
barrier 19 kcal/mol, ΔE -43 kcal/mol

C(=[CH2:3])=[C:4]1CCO1.F/[CH:1]=[C:2]1/OP1>>F[C@H:1]([C@@H:2]1OP1)[C@:4]1(C#[CH:3])CCO1
broken C3-H5; formed C1-C4, C2-H5
barrier 32 kcal/mol, ΔE -37 kcal/mol


N#[C:1][CH:2]1N=C(F)[CH2:3]N1>>Fc1n[cH:2][nH][cH:3]1.N#[CH:1]
broken C1-C2, C3-H4; formed C1-H4
barrier 47 kcal/mol, ΔE +1 kcal/mol

N#C[CH:1]1N=[C:2](F)[CH2:3][NH:4]1>>N#C/[CH:1]=N/[CH:2](F)[CH:3]=[NH:4]
broken C1-N4, C3-H5; formed C2-H5
barrier 68 kcal/mol, ΔE +14 kcal/mol